Computed reactions, easiest found (gas phase, no zero-point energy; relative to separate molecules; products apart, ions in contact; closed-shell steps only; machine-learned potential)

CN(C)C.N=CN
* CN(C)C.N[C]N, ΔE = +24.5 ± 0.5 kcal/mol   activation energy 71.4 ± 0.6 kcal/mol
* C/N=C\N.CNC, ΔE = +3.9 ± 0.5 kcal/mol   activation energy 90.3 ± 0.5 kcal/mol

* * *

C=[N+]=[N-].CC(=O)C=N
* CC(=O)C1N=NCN1, ΔE = -32.1 ± 0.6 kcal/mol   activation energy 10.0 ± 0.6 kcal/mol  ([3+2] cycloaddition)
* CC(=O)C1CN=NN1, ΔE = -26.4 ± 0.6 kcal/mol   activation energy 12.2 ± 0.6 kcal/mol  ([3+2] cycloaddition)
* CC1(C=N)CN=NO1, ΔE = -8.8 ± 0.6 kcal/mol   activation energy 15.4 ± 0.6 kcal/mol  ([3+2] cycloaddition)
* CC1(C=N)N=NCO1, ΔE = -21.4 ± 0.6 kcal/mol   activation energy 18.6 ± 0.6 kcal/mol  ([3+2] cycloaddition)

* * *

C[SiH2]C(C)(O)C(=O)S
* C[SiH2]C(C)(O)C(O)=S, ΔE = +1.4 ± 0.6 kcal/mol   activation energy 33.8 ± 0.6 kcal/mol  ([1,3] hydrogen shift)
* C[SiH2]C(C)=O.S.[C-]#[O+], ΔE = +24.0 ± 0.6 kcal/mol   activation energy 50.5 ± 0.6 kcal/mol
* C[SiH2][C@@]1(C)O[C@]1(O)S, ΔE = +26.2 ± 0.6 kcal/mol   activation energy 56.1 ± 0.6 kcal/mol
* C=C([SiH2]C)C(=O)S.O, ΔE = +13.1 ± 0.6 kcal/mol   activation energy 69.2 ± 0.6 kcal/mol  (loss of water)

* * *

C=CN(C)CC(C)Cl
* C=CCN(C)C=C.Cl, ΔE = +21.1 ± 0.6 kcal/mol   activation energy 57.2 ± 0.6 kcal/mol  (loss of hydrogen chloride)
* C/C=N\C.C=C(C)Cl, ΔE = +17.7 ± 0.6 kcal/mol   activation energy 63.1 ± 0.6 kcal/mol
* CN1CCC(C)(Cl)C1, ΔE = -14.3 ± 0.6 kcal/mol   activation energy 108.7 ± 0.6 kcal/mol
* CN1CCCC(Cl)C1, ΔE = -17.9 ± 0.6 kcal/mol   activation energy 111.1 ± 0.6 kcal/mol
* C#C.CNCC(C)Cl, ΔE = +38.2 ± 0.6 kcal/mol   activation energy 114.6 ± 0.6 kcal/mol  (loss of acetylene)

* * *

C=[N+](C)[O-].N=CCC(=O)O
* CN1CNC(CC(=O)O)O1, ΔE = -24.5 ± 0.7 kcal/mol   activation energy 9.7 ± 0.7 kcal/mol  ([3+2] cycloaddition)
* CN(O)COC(=O)CC=N, ΔE = -11.1 ± 0.7 kcal/mol   activation energy 10.0 ± 0.7 kcal/mol  (addition)
* CN(O)CC(=N)CC(=O)O, ΔE = -24.3 ± 0.7 kcal/mol   activation energy 38.8 ± 0.7 kcal/mol  (addition)
* N=CC=C=O.O.[CH]N(C)O, ΔE = +61.9 ± 0.7 kcal/mol   activation energy 53.9 ± 0.7 kcal/mol  (loss of water)
* C=NO.COC(=O)CC=N, ΔE = -0.3 ± 0.7 kcal/mol   activation energy 63.5 ± 0.7 kcal/mol
* C=NOC(O)(CC=N)OC, ΔE = +1.6 ± 0.7 kcal/mol   activation energy 69.3 ± 0.7 kcal/mol

* * *

N=CC1CC1.[SiH4]
* [H][H].[SiH3]/N=C\C1CC1, ΔE = -3.0 ± 0.4 kcal/mol   activation energy 43.1 ± 0.4 kcal/mol
* [SiH3]NCC1CC1, ΔE = -34.6 ± 0.4 kcal/mol   activation energy 46.6 ± 0.4 kcal/mol  (addition)

* * *

C/N=C/CON
* C=C[N-]C.[NH2+]=O, ΔE = +42.1 ± 2.0 kcal/mol   activation energy 45.0 ± 2.0 kcal/mol  (dissociation)
* C=CNC.N=O, ΔE = +26.2 ± 0.4 kcal/mol   activation energy 46.2 ± 0.4 kcal/mol
* CNC1CON1, ΔE = +9.2 ± 0.4 kcal/mol   activation energy 52.7 ± 2.0 kcal/mol
* C=O.N.[C-]#[N+]C, ΔE = -5.7 ± 0.4 kcal/mol   activation energy 61.6 ± 0.7 kcal/mol
* CN/C=C/ON, ΔE = +5.5 ± 0.4 kcal/mol   activation energy 67.8 ± 0.4 kcal/mol  ([1,3] hydrogen shift)

* * *

N=CCF.c1ccncc1
* FC[C@@H]1N[C@@H]2C=C[C@H]1C=N2, ΔE = +3.8 ± 0.7 kcal/mol   activation energy 31.9 ± 0.7 kcal/mol  ([4+2] cycloaddition)
* FC[C@@H]1N[C@@H]2C=C[C@H]1N=C2, ΔE = +6.2 ± 0.7 kcal/mol   activation energy 33.3 ± 0.7 kcal/mol  ([4+2] cycloaddition)
* FCC1NC2C=CN1C=C2, ΔE = +25.4 ± 0.8 kcal/mol   activation energy 44.8 ± 0.7 kcal/mol  ([4+2] cycloaddition)
* F/C=C/NC1C=NC=CC1, ΔE = +19.2 ± 0.7 kcal/mol   activation energy 56.9 ± 0.7 kcal/mol  (addition)
* F/C=C/NC1C=CC=NC1, ΔE = +18.9 ± 0.7 kcal/mol   activation energy 57.3 ± 0.7 kcal/mol  (addition)
* FC/C=N\C1CC=CC=N1, ΔE = +12.8 ± 0.7 kcal/mol   activation energy 62.1 ± 0.7 kcal/mol  (addition)
* N=C(CF)N1C=CCC=C1, ΔE = +1.3 ± 0.7 kcal/mol   activation energy 72.5 ± 0.8 kcal/mol  (addition)